Computed reactions, easiest found (gas phase, electronic energies; relative to separate molecules; machine-learned potential, ±0.8 kcal/mol)

reaction, barrier, reaction energy (kcal/mol)
C/C(C#N)=C\S.CC1=C(F)S1 -> C[C@]1(C#N)[C@H](S)[C@]1(C)C(F)=S | 10.1 | -55.7
C/C(C#N)=C\S.CC1=C(F)S1 -> C[C@](C#N)(C=S)[C@@]1(C)S[C@@H]1F | 13.2 | -54.0
C/C(C#N)=C\S.CC1=C(F)S1 -> C[C-]1[S+]2C(C)(C#N)C(S)C12F | 13.9 | -8.0
C/C(C#N)=C\S.CC1=C(F)S1 -> CC(=S)C1(F)N=C1/C(C)=C/S | 17.6 | -34.3